Computed activation energies (gas phase, electronic energies; relative to separate molecules; closed-shell steps only; machine-learned potential, ±0.6 kcal/mol)

C[C@]1(O)CN2CC[C@@]1(N)O2
  CC1(O)CN(O)CCC1=N   barrier 72.7 kcal/mol

BO.ClCc1ccco1
  OBC1(CCl)CC=CO1   barrier 25.3 kcal/mol
  OBC1CC=C(CCl)O1   barrier 26.9 kcal/mol
  OBC1C=C(CCl)OC1   barrier 28.5 kcal/mol
  OB[C@H]1C=C[C@H](CCl)O1   barrier 33.6 kcal/mol
  OBC1(CCl)C=CCO1   barrier 35.0 kcal/mol
  BOC1(CCl)CC=CO1   barrier 51.0 kcal/mol
  BOC1(CCl)C=CCO1   barrier 52.4 kcal/mol
  BO[C@H]1C=CO[C@@H]1CCl   barrier 53.7 kcal/mol
  BOC1CC=C(CCl)O1   barrier 54.0 kcal/mol

C[C@H]1O[C@@](C)(O)S1
  CC(=O)O.CC=S   barrier 27.4 kcal/mol
  CC(O)=S.CC=O   barrier 33.0 kcal/mol
  CC(=O)SC(C)O   barrier 43.2 kcal/mol